Computed reactions and their energies (gas phase, electronic energies; products apart; ±0.6 kcal/mol)

# C[C@@H]1C[C@]1(S)N=C=O
* C=CC/C(S)=N\C=O, energy change 6.0 kcal/mol
* CC1CC(=O)N=C1S, energy change -22.2 kcal/mol  ([1,3] shift of a group)
* CC1CC1=S.N=C=O, energy change 23.9 kcal/mol  (loss of isocyanic acid)
* CC1CC1=S.N#CO, energy change 48.5 kcal/mol
* CC(C)C(=S)N=C=O, energy change -17.2 kcal/mol